Isomers by computed energy, kJ/mol (electronic energies, gas phase; best shapes found; ±1.6 kJ/mol)

| isomer | energy |
|---|---|
| C=C(C#CC)C(=C)CO | 0 |
| C=C=C=C(C)C(=C)CO | 33 |
| C=C1COC1(C)C#CC | 58 |
| C=C1COC(C)=C=C1C | 62 |
| C#CCOC(C)=C=CC | 110 |
| C=C=C1[C@]2(C)CO[C@]12C | 131 |

---

| isomer | energy |
|---|---|
| C=C(Cl)CC(C)CC=O | 0 |
| C=C(Cl)[C@@H]1OCC[C@H]1C | 1 |
| C=C(Cl)/C=C(\C)CCO | 41 |
| C=C[C@@H](C)[C@@H](O)C(=C)Cl | 46 |
| C=CCCO/C=C(/C)Cl | 81 |